Isomers, calculated energies in kcal/mol (electronic energies, gas phase; best shapes found; machine-learned potential)

| isomer | energy |
|---|---|
| CN(S)/C=C/N=C/F | 0.0 |
| CN1S[C@@H]2N[C@@H]2[C@@H]1F | 2.2 ± 0.6 |
| CN(S)[C@@H](F)[C@@H]1C=N1 | 23.5 ± 0.6 |

| isomer | energy |
|---|---|
| C=C1CCC(CO)N1C | 0.0 |
| C=C1COC(CC)N1C | 4.0 ± 0.6 |
| C=C(C=O)N(C)C(C)C | 6.8 ± 0.6 |
| C=C1COCC(C)N1C | 6.8 ± 0.6 |
| C=C(C)N(C)C(=C)CO | 17.8 ± 0.7 |
| C[C@@H]1CO[C@H]2C[C@H]2N1C | 22.5 ± 0.6 |
| C=CCOC/C(C)=N/C | 23.2 ± 0.7 |
| C=CCOCC(=C)NC | 23.5 ± 0.6 |

| isomer | energy |
|---|---|
| N#CCCC(=C=O)C(F)(F)F | 0.0 |
| N#CCCC#COC(F)(F)F | 34.9 ± 0.8 |
| FC(F)(F)OC1=CCC=C=N1 | 52.4 ± 0.8 |
| C=C=NC(=C=C)OC(F)(F)F | 54.9 ± 0.8 |
| FC(F)(F)OC1=N[C]CC=C1 | 61.5 ± 2.1 |
| N=C=CCC#COC(F)(F)F | 62.1 ± 0.8 |

| isomer | energy |
|---|---|
| N/C=N/C(=O)F | 0.0 |
| NC(=O)/N=C/F | 5.0 ± 0.4 |
| NC(F)N=C=O | 6.6 ± 0.4 |
| N/C(F)=N/C=O | 12.8 ± 0.4 |